Lowest calculated barriers found (gas phase, no zero-point energy; reactants and products apart; closed-shell steps only; from a machine-learned potential)

Start: CCC1CO1.O=CO
- CCC(CO)OC=O: activation energy 61.4 ± 0.3 kcal/mol; ΔE -27.6 ± 0.3 kcal/mol
- CCC(CO)C(=O)O: activation energy 68.6 ± 0.3 kcal/mol; ΔE -40.7 ± 0.3 kcal/mol
- CCC(O)CC(=O)O: activation energy 72.8 ± 2.0 kcal/mol; ΔE -44.6 ± 0.3 kcal/mol
- OC(O)CCC1CO1: activation energy 81.9 ± 0.3 kcal/mol; ΔE -1.1 ± 0.3 kcal/mol  (addition)
Start: CC(=O)[C@@H]1O[C@@H]1O
- C/C(O)=C/OC=O: activation energy 17.4 ± 0.3 kcal/mol; ΔE -15.3 ± 0.3 kcal/mol
- C[C@@]1(O)O[C@@H]1C=O: activation energy 29.6 ± 0.3 kcal/mol; ΔE 2.0 ± 0.3 kcal/mol
- CC(=O)C(=O)CO: activation energy 40.4 ± 0.3 kcal/mol; ΔE -15.3 ± 0.3 kcal/mol
- C/C(O)=C1\OC1O: activation energy 72.1 ± 0.3 kcal/mol; ΔE 23.6 ± 0.3 kcal/mol  ([1,3] hydrogen shift)
- C/C([O-])=C1/[OH+]C1O: activation energy 72.8 ± 0.3 kcal/mol; ΔE 59.6 ± 0.3 kcal/mol  ([1,2] hydrogen shift)
- C=C(O)[C@@H]1O[C@@H]1O: activation energy 73.4 ± 0.3 kcal/mol; ΔE 11.8 ± 0.3 kcal/mol  ([1,3] hydrogen shift)
Start: CP/C=C(\C)O.O=C=NC1=CC1
- CPC(C(C)=O)C1(N=C=O)CC1: activation energy 18.0 ± 0.8 kcal/mol; ΔE -58.1 ± 0.8 kcal/mol  (addition)
Start: N#CC[C@@H]1O[C@H]1C(F)(F)F
- N#C/C=C/C(O)C(F)(F)F: activation energy 60.1 ± 0.7 kcal/mol; ΔE -13.1 ± 0.7 kcal/mol
- N#CCC(=O)CC(F)(F)F: activation energy 65.0 ± 2.1 kcal/mol; ΔE -25.5 ± 0.7 kcal/mol
- N#CCCC(=O)C(F)(F)F: activation energy 69.0 ± 2.2 kcal/mol; ΔE -20.7 ± 0.7 kcal/mol
- C=C=NC(C=O)C(F)(F)F: activation energy 69.5 ± 0.7 kcal/mol; ΔE 12.3 ± 0.7 kcal/mol
- N#CCC1[OH+][C-]1C(F)(F)F: activation energy 72.0 ± 0.7 kcal/mol; ΔE 63.6 ± 0.7 kcal/mol  ([1,2] hydrogen shift)
- F.N#CCC1OC1=C(F)F: activation energy 88.2 ± 0.7 kcal/mol; ΔE 45.7 ± 0.7 kcal/mol  (loss of hydrogen fluoride)
- N=C=C[C@@H]1O[C@H]1C(F)(F)F: activation energy 89.5 ± 0.7 kcal/mol; ΔE 23.8 ± 0.7 kcal/mol
Start: CO.N#CCC1CO1
- COCC(O)CC#N: activation energy 44.8 ± 0.6 kcal/mol; ΔE -32.1 ± 0.6 kcal/mol
- COC(=N)CC1CO1: activation energy 51.4 ± 0.6 kcal/mol; ΔE -13.8 ± 0.6 kcal/mol  (addition)
Start: C/C=C/OCOCC
- CCOCC(C)C=O: activation energy 65.8 ± 0.4 kcal/mol; ΔE -13.6 ± 0.3 kcal/mol  ([1,3] shift of a group)
- CC=C=O.CCOC: activation energy 73.6 ± 0.3 kcal/mol; ΔE 12.2 ± 0.3 kcal/mol
- C/C=C/OC.CC=O: activation energy 80.7 ± 0.3 kcal/mol; ΔE 8.5 ± 0.3 kcal/mol  (loss of acetaldehyde)
Start: CN.CS(=O)C1CO1.O
- CNC(CO)S(C)=O.O: activation energy 33.8 ± 0.6 kcal/mol; ΔE -35.8 ± 0.6 kcal/mol
Start: NC(=O)/C=C/NO
- N=C(O)/C=C/NO: activation energy 47.1 ± 0.5 kcal/mol; ΔE 13.1 ± 0.5 kcal/mol  ([1,3] hydrogen shift)
- N/C(O)=C\C=[NH+]/[O-]: activation energy 50.9 ± 0.5 kcal/mol; ΔE 13.6 ± 0.5 kcal/mol  ([1,6] hydrogen shift)
- NC(=O)C/C=N/O: activation energy 54.7 ± 0.5 kcal/mol; ΔE -8.0 ± 0.5 kcal/mol  ([1,3] hydrogen shift)
- N/C(O)=C/C1NO1: activation energy 61.2 ± 0.5 kcal/mol; ΔE 26.4 ± 0.5 kcal/mol
- NC(O)=C=CNO: activation energy 67.6 ± 0.5 kcal/mol; ΔE 42.9 ± 0.5 kcal/mol  ([1,3] hydrogen shift)
- C=CNO.N=C=O: activation energy 70.6 ± 0.5 kcal/mol; ΔE 20.6 ± 0.5 kcal/mol  (loss of isocyanic acid)
- N/C(O)=C/C=N\O: activation energy 72.6 ± 0.5 kcal/mol; ΔE 8.4 ± 0.5 kcal/mol  ([1,5] hydrogen shift)
- N=C=CC(N)=O.O: activation energy 75.0 ± 0.5 kcal/mol; ΔE -17.0 ± 0.5 kcal/mol  (loss of water)
Start: C=C(N)CC(=O)[SiH2]C
- C[SiH2]C1(O)CC(=N)C1: activation energy 48.1 ± 0.6 kcal/mol; ΔE 12.8 ± 0.6 kcal/mol
- C=C(C)N.C[SiH]=C=O: activation energy 52.4 ± 0.6 kcal/mol; ΔE 32.4 ± 0.6 kcal/mol
- C=C(O)[SiH2]C.C=C=N: activation energy 54.8 ± 0.6 kcal/mol; ΔE 36.1 ± 0.6 kcal/mol
- C=C(CC=O)N[SiH2]C: activation energy 57.7 ± 0.6 kcal/mol; ΔE -16.0 ± 0.6 kcal/mol
- C=C(N)C[C@@H]1O[Si@H]1C: activation energy 61.2 ± 0.6 kcal/mol; ΔE -5.7 ± 0.6 kcal/mol
- C=C(N)C/C(O)=[SiH]\C: activation energy 63.8 ± 0.6 kcal/mol; ΔE 26.4 ± 0.6 kcal/mol  ([1,3] hydrogen shift)
- C[SiH2]C(=O)CC(C)=N: activation energy 66.0 ± 0.6 kcal/mol; ΔE -2.8 ± 0.6 kcal/mol  ([1,3] hydrogen shift)
- C=C(N)/C=C(/O)[SiH2]C: activation energy 66.5 ± 0.6 kcal/mol; ΔE 5.0 ± 0.6 kcal/mol  ([1,3] hydrogen shift)
- C[SiH2]C1CC(=N)CO1: activation energy 75.8 ± 2.1 kcal/mol; ΔE 2.4 ± 0.6 kcal/mol
Start: COC(C)(OS)N(C=S)CCl
- CO[C@@]1(C)OS[C@@H](S)N1CCl: activation energy 40.6 ± 0.8 kcal/mol; ΔE -3.5 ± 0.8 kcal/mol
Start: O=[N+]([O-])[C@@H]1O[C@@H]1Br
- O=CC(Br)ON=O: activation energy 48.5 ± 0.5 kcal/mol; ΔE -23.2 ± 0.5 kcal/mol
- [O-]/[N+](O)=C1\OC1Br: activation energy 61.0 ± 0.5 kcal/mol; ΔE 31.6 ± 0.5 kcal/mol  ([1,3] hydrogen shift)
- O=CC(Br)[N+](=O)[O-]: activation energy 61.3 ± 2.1 kcal/mol; ΔE -18.3 ± 0.5 kcal/mol
Start: C=P(C)(C)C.FC(F)(F)C1CO1
- CP(C)(C)(C)C1(C(F)(F)F)CO1: activation energy 18.5 ± 0.8 kcal/mol; ΔE -0.5 ± 0.8 kcal/mol  (addition)
- CP(C)(C)(C)C1OC1C(F)(F)F: activation energy 25.6 ± 0.8 kcal/mol; ΔE -1.9 ± 0.8 kcal/mol  (addition)
- CP1(C)(C)CCC(C(F)(F)F)O1: activation energy 34.7 ± 0.9 kcal/mol; ΔE -62.7 ± 0.8 kcal/mol
- CP1(C)(C)CC(C(F)(F)F)CO1: activation energy 41.2 ± 1.0 kcal/mol; ΔE -61.6 ± 0.8 kcal/mol